Isomers by computed energy, kJ/mol (electronic energies, gas phase; best shapes found; machine-learned potential, ±2 kJ/mol)

C=C1CC(F)=C1Cl  0
C#C/C(Cl)=C(\C)F  21
C=C=C(Cl)C(=C)F  27

C=C/C(=C(/C)Br)C(C)C#N  0
C[C@H](C#N)C1=CC[C@]1(C)Br  9
CC=C=NCC=C=C(C)Br  183

CC[C@H]1CCC[C@@H]1Br  0
CC/C=C(\Br)CCC  59
CCC[C@]1(Br)C[C@H]1C  90

C[C@H]1[C@H]2OCO[C@@H]1CO2  0
COCO/C(C)=C/C=O  62
COCOC1C=COC1  106
COCO[C@H]1C[C@H]1C=O  134